[1,3] hydrogen shift, calculated (electronic energies, gas phase; closed-shell steps only; ±0.7 kcal/mol)

(barrier, reaction energy; kcal/mol)
C=C(O)C[C@@H](F)[C@@H](Cl)C#N>>CC(=O)C[C@@H](F)[C@@H](Cl)C#N  58.9  -11.7
CN/C=C(O)/C(C)=C(/C)O>>CN/C=C(\O)C(C)C(C)=O  64.2  -4.2
CC(=O)O[C@@H]1O[C@H]1S(C)(=O)=O>>C=C(O)O[C@@H]1O[C@H]1S(C)(=O)=O  77.5  +25.8
CN/C(C)=C(\C)C(C)C>>C/N=C(\C)C(C)C(C)C  62.5  -5.6
N#C[C@@H]1O[C@@H]1C(=O)O>>N#CC1OC1=C(O)O  73.7  +38.7
CC(=O)[C@@H]1O[C@H]1S(C)(=O)=O>>C=S(=O)(O)C1OC1C(C)=O  64.1  +46.3